Calculated reactions, lowest barriers found (gas phase, no zero-point energy; products apart)

O=NC1(Cl)CCN=C1O

| product | barrier (kcal/mol) | reaction energy (kcal/mol) | kind |
|---|---|---|---|
| O=C=NCC/C(Cl)=N\O | 41.3 ± 0.6 | -19.7 ± 0.6 |  |
| N=O.OC1=NCC=C1Cl | 42.5 ± 0.6 | 21.3 ± 0.6 |  |
| O=NC1(Cl)CCNC1=O | 43.4 ± 0.7 | -10.9 ± 0.6 | [1,3] hydrogen shift |
| Cl.O=NC1=C(O)N=CC1 | 55.5 ± 2.1 | 9.9 ± 0.6 | loss of hydrogen chloride |